Easiest reactions found, calculated (gas phase, no zero-point energy; closed-shell steps only; ±0.03 eV)

**CC[C@]1([C@](C)(S)C(C)C)CN1**
→ CC/C(=N\C)C(C)(S)C(C)C: activation energy 2.99 eV   reaction energy -0.54 eV